Calculated relative energies of isomers, eV (electronic energies, gas phase; best shapes found; ±0.03 eV)

isomer,energy
C=C1C(C)=N[C@]2(ON)C[C@]12C,0.00
CC1=C2CC2(C)CC(ON)=N1,0.55
CC1=NC(C)(ON)CC2=C1C2,1.58